Calculated reactions (gas phase, no zero-point energy; relative to separate molecules; closed-shell steps only; from a machine-learned potential)

CC(=O)NC(C)P
1. C/C(O)=N\C(C)P; barrier 45.3 ± 0.5 kcal/mol  ([1,3] hydrogen shift)
2. C=CP.CC(=N)O; barrier 63.4 ± 0.5 kcal/mol
3. C=C(O)NC(C)P; barrier 68.1 ± 0.5 kcal/mol  ([1,3] hydrogen shift)
4. C=CP.CC(N)=O; barrier 84.9 ± 0.5 kcal/mol
5. C.CC(P)N=C=O; barrier 86.3 ± 0.5 kcal/mol  (loss of methane)

C=CC(=N)C#N.O[C@@H]1C[C@H](S)N1
1. C=CC(=N)C(=N)N1[C@H](O)C[C@@H]1S; barrier 53.8 ± 0.8 kcal/mol  (addition)
2. C=CC(=N)C(=N)O[C@@H]1C[C@H](S)N1; barrier 55.8 ± 0.8 kcal/mol  (addition)

CC(C)C(S)=C(N)N
1. CC(C)C([S-])C(N)=[NH2+]; barrier 35.3 ± 0.6 kcal/mol  ([1,2] hydrogen shift)
2. CC(C)/C(S)=C(\[NH-])[NH3+]; barrier 51.9 ± 0.6 kcal/mol  ([1,3] hydrogen shift)
3. CC(C)C(S)C(=N)N; barrier 57.9 ± 0.6 kcal/mol  ([1,3] hydrogen shift)

NO[C@@H]1C(=O)[C@@H]1C=C=NO
1. NO/C=C\C=C=NO.[C-]#[O+]; barrier 22.2 ± 0.7 kcal/mol  (retro-[2+1] cycloaddition)
2. NO/C(C=O)=C\C=C=NO; barrier 59.6 ± 0.8 kcal/mol

N=c1ocno1.NC(Cl)=C=O
1. N=C1ONC(C(=O)C(=N)Cl)O1; barrier 30.7 ± 0.8 kcal/mol  (addition)
2. N=C(Cl)C(=O)C1(N)OC=NO1; barrier 31.2 ± 0.8 kcal/mol  (addition)
3. NC1(NC(Cl)=C=O)OC=NO1; barrier 43.1 ± 0.8 kcal/mol  (addition)

C=C(F)OC.CN1CN1CO
1. COC(C)(F)OCN1CN1C; barrier 43.4 ± 0.8 kcal/mol  (addition)

F[C@@H]1N[C@H]2C[C@@H]12
1. C1=CN=CC1.F; barrier 37.1 ± 2.0 kcal/mol  (loss of hydrogen fluoride)
2. N=CC/C=C/F; barrier 39.7 ± 2.0 kcal/mol
3. C1=N[C@H]2C[C@@H]12.F; barrier 54.0 ± 0.5 kcal/mol  (loss of hydrogen fluoride)
4. C1=C2CC2N1.F; barrier 66.5 ± 0.4 kcal/mol  (loss of hydrogen fluoride)
5. NC(F)C1C=C1; barrier 72.7 ± 0.4 kcal/mol

CC[C@@H]1OCN[C@H]1C
1. C=N[C@@H](C)[C@@H](O)CC; barrier 61.0 ± 0.6 kcal/mol
2. C/C=C/C(C)NCO; barrier 69.8 ± 0.6 kcal/mol
3. C=CC(CC)OCN; barrier 71.2 ± 0.6 kcal/mol
4. CCCC(C)NC=O; barrier 89.9 ± 2.1 kcal/mol
5. C[C@@H]1C[C@H](C)NCO1; barrier 97.2 ± 0.6 kcal/mol
6. C.CCC1C=NCO1; barrier 103.8 ± 0.6 kcal/mol  (loss of methane)
7. C/C=N/COCCC; barrier 104.5 ± 0.6 kcal/mol